Calculated reaction path (gas phase, no zero-point energy; machine-learned potential, ±0.015 eV)

C/C=C(\O)CC1=CC1 → C=C/C=C\C(O)=C\C

Start (Å)
C -2.8 -0.7 -0.1
C -1.4 -0.3 -0.2
C -0.6 -0.3 0.9
O -1.1 -0.6 2.1
C 0.9 0.1 0.9
C 1.5 0.4 -0.4
C 1.5 0.6 -1.7
C 2.8 0.9 -1.0
H -3.0 -1.5 -0.8
H -3.4 0.1 -0.5
H -3.1 -1.0 0.9
H -0.9 -0.1 -1.1
H -0.4 -0.5 2.8
H 1.5 -0.7 1.3
H 1.0 1.0 1.6
H 1.0 0.5 -2.6
H 3.1 1.9 -0.9
H 3.6 0.2 -1.1

Saddle point (Å), 2.60 eV above the start
C -2.7 -0.9 -0.1
C -1.3 -0.5 -0.2
C -0.5 -0.4 0.9
O -1.0 -0.8 2.1
C 0.8 0.1 0.9
C 1.4 0.7 -0.3
C 1.4 1.0 -1.6
C 2.7 0.9 -1.0
H -2.9 -1.6 -1.0
H -3.4 -0.1 -0.2
H -2.9 -1.5 0.8
H -0.9 -0.1 -1.1
H -0.4 -0.7 2.8
H 1.4 0.1 1.8
H 1.1 1.5 0.6
H 0.8 0.7 -2.5
H 3.3 1.7 -0.8
H 3.3 -0.0 -1.2

Product (Å), -1.53 eV from the start
C -2.6 -1.0 -0.5
C -1.4 -0.1 -0.2
C -0.8 -0.0 0.9
O -1.3 -0.7 2.0
C 0.4 0.8 1.2
C 1.5 1.0 0.5
C 1.8 0.2 -0.7
C 2.9 0.4 -1.5
H -2.5 -1.6 -1.4
H -3.5 -0.4 -0.7
H -2.8 -1.6 0.4
H -1.1 0.5 -1.0
H -0.6 -0.8 2.7
H 0.3 1.4 2.1
H 2.2 1.7 0.8
H 1.1 -0.6 -1.0
H 3.5 1.2 -1.2
H 3.1 -0.2 -2.3

Changing bonds at start, saddle and product (Å; atoms numbered as listed): C5-H15 1.10, 1.51, 2.09; C6-C8 1.51, 1.50, 2.45; C6-H15 2.09, 1.21, 1.08


C[C@H]1C=C[C@H](C)C1(C)O → C=C1[C@@H](C)C=C[C@@H]1C.O (loss of water)

Start (Å)
C -1.7 -1.0 -1.2
C -0.2 -0.7 -1.2
C -0.0 0.7 -1.8
C 0.2 1.6 -0.8
C 0.2 1.0 0.6
C 1.2 1.5 1.5
C 0.4 -0.5 0.2
C -0.1 -1.5 1.2
O 1.8 -0.8 0.1
H -2.3 -0.3 -0.6
H -1.9 -2.0 -0.8
H -2.1 -1.0 -2.2
H 0.3 -1.4 -1.8
H -0.1 1.0 -2.8
H 0.3 2.7 -0.9
H -0.8 1.1 1.0
H 2.2 1.5 1.1
H 1.2 1.0 2.5
H 1.0 2.6 1.8
H 0.1 -2.5 0.9
H 0.4 -1.3 2.2
H -1.2 -1.4 1.4
H 2.2 -0.2 -0.6

Saddle point (Å), 3.00 eV above the start
C -1.7 -1.2 -1.4
C -0.3 -0.7 -1.2
C -0.1 0.7 -1.8
C 0.0 1.6 -0.8
C -0.1 1.0 0.5
C 0.8 1.6 1.6
C 0.0 -0.4 0.3
C 0.0 -1.4 1.3
O 2.1 -0.7 0.2
H -2.4 -0.5 -1.0
H -1.8 -2.2 -0.9
H -1.9 -1.3 -2.5
H 0.4 -1.4 -1.6
H -0.0 0.9 -2.8
H 0.1 2.7 -1.0
H -1.1 1.2 0.9
H 1.9 1.5 1.3
H 0.8 1.1 2.5
H 0.6 2.7 1.8
H -0.3 -2.4 1.0
H 1.3 -1.4 1.1
H -0.2 -1.1 2.3
H 3.0 -0.5 -0.0

Product (Å), 0.49 eV from the start
C -1.5 -1.3 -1.6
C -0.4 -0.5 -1.1
C -0.4 0.9 -1.7
C -0.4 1.8 -0.7
C -0.3 1.2 0.7
C 1.0 1.6 1.4
C -0.4 -0.3 0.4
C -0.4 -1.2 1.3
O 2.7 -1.4 0.2
H -2.5 -0.9 -1.3
H -1.5 -2.4 -1.2
H -1.5 -1.4 -2.7
H 0.6 -1.0 -1.4
H -0.5 1.1 -2.7
H -0.4 2.9 -0.8
H -1.1 1.5 1.3
H 1.9 1.3 0.8
H 1.1 1.1 2.4
H 1.0 2.7 1.6
H -0.5 -2.3 1.0
H 1.9 -1.2 0.6
H -0.4 -1.0 2.4
H 3.3 -1.7 0.8

Bond lengths, start to saddle to product (Å; atoms in order): C7-O9 1.43, 2.10, 3.28; C8-H21 1.09, 1.27, 2.41; O9-H21 2.57, 1.36, 0.96